Isomers by computed energy, kcal/mol (electronic energies, gas phase; best shapes found; machine-learned potential)

O=CC(Br)/C=C/c1cccs1 < O=C[C@]1(Br)C[C@@H]1c1cccs1 < O=CC(Br)C=C=C1C=CCS1 < [O-]C/C(Br)=C\C=C1/C=CC=[S+]1
0.0, 8.4 ± 0.8, 31.3 ± 0.8, 58.6 ± 2.1

---

CCC(OC)C(=O)NC < CCC(OC)/C(O)=N\C < CC/C(OC)=C(\O)NC
0.0, 17.0 ± 0.6, 28.7 ± 0.6

---

C[C@H](N)[C@H](CCl)CC=O < C[C@H](N)[C@](C)(C=O)CCl < C/C(N)=C(/CCl)C(C)O < C[C@H](N)[C@]1(CCl)C[C@H]1O < NCC[C@]1(CCl)C[C@H]1O
0.0, 0.2 ± 0.6, 2.8 ± 0.6, 15.7 ± 0.6, 18.1 ± 0.6

---

CSC(C=O)/C=C/[SiH3] < CSC(/C=C/[SiH3])=C/O < CS[C@H]1C=C[C@@H]([SiH3])O1
0.0, 2.2 ± 0.6, 2.9 ± 0.6

---

CC(=O)COCOCS < O=CCCOCOCS < OC/C=C/OCOCS < SCOCOCC1CO1
0.0, 5.8 ± 0.6, 17.2 ± 0.6, 29.2 ± 0.6

---

O=C(Br)CCc1ccccc1 < O/C(Br)=C/Cc1ccccc1 < O[C@]1(Br)CC=C2C=CC=C[C@@H]21 < BrC1=CC[C@H]2C=CC=C[C@@H]2O1 < BrC1=CCC2(C=CC=CC2)O1 < Br[C@]12CCC3=C[C@H](C=C[C@H]31)O2
0.0, 20.2 ± 0.8, 29.2 ± 0.8, 42.0 ± 0.8, 44.6 ± 0.8, 58.7 ± 0.8